Calculated reactions, lowest barriers found (gas phase, no zero-point energy; products apart; closed-shell steps only)

Reactions of CCC/C=C(\C)[SiH](F)Cl

| product | barrier (kcal/mol) | reaction energy (kcal/mol) | kind |
|---|---|---|---|
| C=C.C=C[C@@H](C)[Si@@H](F)Cl | 61.3 ± 0.6 | +29.0 ± 0.6 | loss of ethylene |
| C=C(C)[SiH](F)Cl.C=CC | 76.8 ± 2.1 | +25.1 ± 0.6 | loss of propene |
| C/C=C(\CCC)[SiH](F)Cl | 81.5 ± 0.6 | -0.5 ± 0.6 |  |
| C[C@@H](C1CCC1)[Si@H](F)Cl | 96.0 ± 0.6 | +6.7 ± 0.6 |  |
| C[C@@H](C1CCC1)[Si@@H](F)Cl | 96.0 ± 0.6 | +7.3 ± 0.6 |  |